[1,3] hydrogen shift: 10 computed examples (electronic energies, gas phase; closed-shell steps only)

barrier, reaction energy in kcal/mol
OC[OH+]CCl | [OH2+]COCCl | 28.1 ± 0.3 | -3.0 ± 0.4
CS(=O)NC(=O)O | C[S+](O)/N=C(\[O-])O | 36.4 ± 0.5 | 14.4 ± 0.5
CCC(C)=C=C(C)S | CC/C(C)=C\C(C)=S | 44.1 ± 0.6 | -14.4 ± 0.6
C=C(NF)C1CN=CO1 | C/C(=N/F)C1CN=CO1 | 52.3 ± 0.6 | -14.8 ± 0.6
C=C(C)C(Cl)/C=C/S | C=C(C)C(Cl)CC=S | 58.2 ± 0.6 | -0.9 ± 0.6
CCC(C(=O)F)C1=NC[SiH2]1 | CC/C(C(=O)F)=C1\NC[SiH2]1 | 59.3 ± 0.7 | -8.0 ± 0.7
C=C1SOC(C)C=C1O | C=C1SOC(C)CC1=O | 60.1 ± 0.6 | -7.8 ± 0.6
C/N=C(\C)CC(C)(C)CF | CN/C(C)=C\C(C)(C)CF | 64.7 ± 0.7 | 5.2 ± 0.7
CS(=O)(=O)N(Br)C(=O)O | C=S(=O)(O)N(Br)C(=O)O | 70.1 ± 0.6 | 41.9 ± 0.6
NCN(CC(=O)O)C(=O)O | NCN(C=C(O)O)C(=O)O | 74.0 ± 0.7 | 21.4 ± 0.7